Calculated reactions and barriers (gas phase, electronic energies)

reactant: C/C(N)=C1\[O:1][CH:2]1C
product: CC(=[NH2+])/C([O-:1])=[CH:2]\C
bonds: broken O1–C2
barrier: 23.5 ± 2.1 kcal/mol
reaction energy: -10.4 ± 0.5 kcal/mol

reactant: C/C(N)=C1\[O:1][CH:2]1C
product: CC(=[NH2+])/C([O-:1])=[CH:2]/C
bonds: broken O1–C2
barrier: 26.3 ± 2.1 kcal/mol
reaction energy: -17.1 ± 0.5 kcal/mol